Calculated barriers (gas phase, electronic energies; ±0.5 kcal/mol)

# CN(CS)C(=O)Cl
- CN1CSC1=O.Cl: activation energy 38.5 kcal/mol
- C/N=C(/O)Cl.C=S: activation energy 41.0 kcal/mol
- C=S.CNC(=O)Cl: activation energy 48.7 kcal/mol
- C/N=C(\O)Cl.C=S: activation energy 58.3 kcal/mol
- C=NC.O=C(S)Cl: activation energy 58.8 kcal/mol
- C/N=C(\Cl)OCS: activation energy 69.8 kcal/mol
- CO/C(Cl)=N/CS: activation energy 77.5 kcal/mol